Calculated reactions (electronic energies, gas phase; reactants and products apart; closed-shell steps only; from a machine-learned potential)

reactant: CC([CH2:3][N:2]=[CH2:1])=[C:4]=NO
product: CC(=[CH2:3])/[CH:4]=N/O.[CH:1]#[N:2]
bonds: broken C1–H5, N2–C3; formed C4–H5
reaction energy: -75 ± 2 kJ/mol
barrier: 169 ± 2 kJ/mol

reactant: C[C:3](=C=[N:4]O)[CH2:2]N=[CH2:1]
product: C[C:3]#C[N:4](O)[CH2:1]N=[CH2:2]
bonds: broken C2–C3; formed C1–N4
reaction energy: 79 ± 2 kJ/mol
barrier: 178 ± 2 kJ/mol

reactant: C=NCC(C)=[C:1]=N[OH:2]
product: C=NC/C(C)=[CH:1]\N=[O:2]
bonds: broken O2–H3; formed C1–H3
reaction energy: -17 ± 2 kJ/mol
barrier: 243 ± 2 kJ/mol

reactant: C[C:3]([CH2:2]N=[CH2:1])=[C:4]=NO
product: C[CH:3]1[CH:2]=N[CH2:1]/[C:4]1=N\O
bonds: broken C2–H5; formed C1–C4, C3–H5
reaction energy: -165 ± 2 kJ/mol
barrier: 260 ± 2 kJ/mol

reactant: ON=[C:4]=C(C[N:2]=[CH2:1])[CH3:3]
product: O/N=[C:4]1/C(=[CH2:3])C[NH:2][CH2:1]1
bonds: broken C3–H5; formed C1–C4, N2–H5
reaction energy: -124 ± 2 kJ/mol
barrier: 263 ± 2 kJ/mol

reactant: ON=C=[C:3]([CH2:2]N=[CH2:1])[CH3:4]
product: N([CH3:1])=[CH2:2].ON=C=[C:3]=[CH2:4]
bonds: broken C2–C3, C4–H5; formed C1–H5
reaction energy: 156 ± 2 kJ/mol
barrier: 278 ± 2 kJ/mol

* * *

reactant: C(=c1[nH]nnc1=[CH2:2])=[CH2:1]
product: C(c1[nH]nnc1[CH3:2])#[CH:1]
bonds: broken C1–H3; formed C2–H3
reaction energy: -102 ± 2 kJ/mol
barrier: 138 ± 3 kJ/mol

reactant: C=[C:1]=c1[nH]nnc1=[CH2:2]
product: C=[C:1]1C2=C(N=NN2)[CH2:2]1
bonds: formed C1–C2
reaction energy: -8 ± 2 kJ/mol
barrier: 163 ± 2 kJ/mol

reactant: C=[C:1]=c1[nH:2][n:3][n:4][c:5]1=C
product: C=[C:1]1C(=[NH:2])[C:5]1=C.[N:3]#[N:4]
bonds: broken N2–N3, N4–C5; formed C1–C5
reaction energy: -73 ± 2 kJ/mol
barrier: 173 ± 9 kJ/mol

reactant: C=C=c1c(=C)n[n:2][nH:1]1
product: C=C=c1c(=C)n[nH+:2][n-:1]1
bonds: broken N1–H3; formed N2–H3
reaction energy: 35 ± 2 kJ/mol
barrier: 248 ± 2 kJ/mol

reactant: C=C=c1c(=[CH2:2])nn[nH:1]1
product: C=C=C1C([CH3:2])=NN=[N:1]1
bonds: broken N1–H3; formed C2–H3
reaction energy: -26 ± 2 kJ/mol
barrier: 394 ± 3 kJ/mol

* * *

reactant: C/N=C1\CN1O[C:1](C)([OH:2])[Br:3]
product: C/N=C1\CN1O[C:1](C)=[O:2].[BrH:3]
bonds: broken C1–Br3, O2–H4; formed Br3–H4
reaction energy: 0 ± 3 kJ/mol
barrier: 72 ± 3 kJ/mol

reactant: CC(O)(Br)O[N:3]1/C(=N/[CH3:1])[CH2:2]1
product: CC(O)(Br)O/[N:3]=C(\N=[CH2:1])[CH3:2]
bonds: broken C1–H4, C2–N3; formed C2–H4
reaction energy: -140 ± 3 kJ/mol
barrier: 178 ± 9 kJ/mol

reactant: C/N=C1\CN1[O:1][C:2](C)(Br)[OH:3]
product: C/N=C1\CN1[OH:1].C[C:2](Br)=[O:3]
bonds: broken O1–C2, O3–H4; formed O1–H4
reaction energy: 31 ± 3 kJ/mol
barrier: 194 ± 3 kJ/mol

* * *

reactant: COCC(CC[SiH2]O)C(=[CH2:1])[OH:2]
product: COCC(CC[SiH2]O)C([CH3:1])=[O:2]
bonds: broken O2–H3; formed C1–H3
reaction energy: -53 ± 3 kJ/mol
barrier: 248 ± 3 kJ/mol

reactant: C=C(O)C(COC)C[CH2:1][SiH2:2][OH:3]
product: C=C(O)C(COC)C[CH3:1].[SiH2:2]=[O:3]
bonds: broken C1–Si2, O3–H4; formed C1–H4
reaction energy: 178 ± 3 kJ/mol
barrier: 304 ± 3 kJ/mol

reactant: C=C(O)[CH:1](CC[SiH2]O)[CH2:2][O:3]C
product: C=C(O)[C:1](CC[SiH2]O)=[CH2:2].C[OH:3]
bonds: broken C1–H4, C2–O3; formed O3–H4
reaction energy: 60 ± 3 kJ/mol
barrier: 307 ± 3 kJ/mol

reactant: C=[C:1]([OH:2])[CH:3](CC[SiH2]O)COC
product: C=[C:1]=[O:2].COC[CH2:3]CC[SiH2]O
bonds: broken C1–C3, O2–H4; formed C3–H4
reaction energy: 75 ± 3 kJ/mol
barrier: 385 ± 3 kJ/mol

* * *

reactant: CC[O:1][C:2](CC)(OC)[PH2:3]
product: CC[C:2](OC)=[PH:3].CC[OH:1]
bonds: broken O1–C2, P3–H4; formed O1–H4
reaction energy: 46 ± 3 kJ/mol
barrier: 206 ± 3 kJ/mol

reactant: CCO[C:1](CC)([PH2:2])[O:3]C
product: CCO[C:1](CC)=[PH:2].C[OH:3]
bonds: broken C1–O3, P2–H4; formed O3–H4
reaction energy: 45 ± 3 kJ/mol
barrier: 207 ± 3 kJ/mol

reactant: CCO[C:1](P)([CH2:2]C)[O:3]C
product: CCO/[C:1](P)=[CH:2]\C.C[OH:3]
bonds: broken C1–O3, C2–H4; formed O3–H4
reaction energy: 77 ± 3 kJ/mol
barrier: 285 ± 3 kJ/mol

reactant: CCC(P)(OC)[O:3][CH2:2][CH3:1]
product: CCC(P)(OC)[OH:3].[CH2:1]=[CH2:2]
bonds: broken C1–H4, C2–O3; formed O3–H4
reaction energy: 76 ± 3 kJ/mol
barrier: 287 ± 3 kJ/mol

reactant: CC[C:3](P)([O:2][CH2:1]C)[O:4]C
product: CC[C:3](P)=[O:2].C[CH2:1][O:4]C
bonds: broken C1–O2, C3–O4; formed C1–O4
reaction energy: 25 ± 3 kJ/mol
barrier: 314 ± 3 kJ/mol

reactant: CCO[C:1](OC)([PH2:2])[CH2:3]C
product: CCO[C:1](OC)=[PH:2].C[CH3:3]
bonds: broken C1–C3, P2–H4; formed C3–H4
reaction energy: 54 ± 3 kJ/mol
barrier: 371 ± 3 kJ/mol

* * *

reactant: C1[C@@H]2[C@H]1[CH2:2][SiH2:3]2.N=CC(Br)C[OH:1]
product: N=C[C@H](Br)C[O:1][SiH2:3][C@@H]1C[C@@H]1[CH3:2]
bonds: broken O1–H4, C2–Si3; formed O1–Si3, H4–C2
reaction energy: -206 ± 3 kJ/mol
barrier: 139 ± 3 kJ/mol

reactant: C1[C@H:5]2[SiH2:4][CH2:3][C@@H:6]12.OCC(Br)[CH:2]=[NH:1]
product: OC[C@@H](Br)[C@@H:2]1[NH:1][SiH2:4][C@H:5]1C[CH:6]=[CH2:3]
bonds: broken C3–Si4, C5–C6; formed N1–Si4, C2–C5
reaction energy: -173 ± 3 kJ/mol
barrier: 142 ± 4 kJ/mol

reactant: C1[C@H:5]2[SiH2:4][CH2:3][C@@H:6]12.N=C[CH:1](CO)[Br:2]
product: N=C[C@@H:1](CO)[C@H:5](C[CH:6]=[CH2:3])[SiH2:4][Br:2]
bonds: broken C1–Br2, C3–Si4, C5–C6; formed C1–C5, Br2–Si4
reaction energy: -219 ± 3 kJ/mol
barrier: 238 ± 3 kJ/mol

* * *

reactant: [O-]/C(=N/CC[C:1]#[N:2])[CH2:3]C#[N:4]
product: [O-]/C1=N/CC[C:1](=[NH:2])[N:4]=C=[CH:3]1
bonds: broken C3–H5; formed C1–N4, N2–H5
reaction energy: 176 ± 3 kJ/mol
barrier: 363 ± 3 kJ/mol

reactant: N#C[CH2:3]/C([O-])=N\CC[C:1]#[N:2]
product: N#C[CH:3]1C([O-])=NCC[C:1]1=[NH:2]
bonds: broken C3–H4; formed C1–C3, N2–H4
reaction energy: 14 ± 3 kJ/mol
barrier: 393 ± 3 kJ/mol

* * *

reactant: CCC1(S[SiH3:3])CCOC[C:2]1=[CH2:1]
product: CC[C@]12CCOC[C@@:2]1([CH3:1])[SiH2:3]S2
bonds: broken Si3–H4; formed C1–H4, C2–Si3
reaction energy: -55 ± 3 kJ/mol
barrier: 244 ± 3 kJ/mol

reactant: CCC1(S[SiH3])C[CH2:4][O:3][CH2:2]C1=[CH2:1]
product: CCC(C[CH:4]=[O:3])(S[SiH3])C([CH3:1])=[CH2:2]
bonds: broken C2–O3, C4–H5; formed C1–H5
reaction energy: 6 ± 3 kJ/mol
barrier: 260 ± 3 kJ/mol

reactant: C=C1COCC[C:1]1([CH2:2]C)[S:3][SiH3]
product: C=C1COCC/[C:1]1=[CH:2]/C.[SiH3][SH:3]
bonds: broken C1–S3, C2–H4; formed S3–H4
reaction energy: 86 ± 3 kJ/mol
barrier: 274 ± 3 kJ/mol

reactant: C=C1C(CC)(S[SiH3])C[CH2:3][O:2][CH2:1]1
product: C=C(C(CC)(C[CH3:3])S[SiH3])[CH:1]=[O:2]
bonds: broken C1–H4, O2–C3; formed C3–H4
reaction energy: 3 ± 3 kJ/mol
barrier: 398 ± 9 kJ/mol

reactant: C=C1COCC[C:1]1(S[SiH3])[CH2:2][CH3:3]
product: C=C1COCC[CH:1]1S[SiH3].[CH2:2]=[CH2:3]
bonds: broken C1–C2, C3–H4; formed C1–H4
reaction energy: 119 ± 3 kJ/mol
barrier: 484 ± 3 kJ/mol

* * *

reactant: C1C[SiH2:3]S1.OC[C:1]1=[N:2]OC1
product: OC[C@H:1]1CO[N:2]1[Si@@H:3]1CCS1
bonds: broken Si3–H4; formed C1–H4, N2–Si3
reaction energy: -141 ± 3 kJ/mol
barrier: 139 ± 3 kJ/mol

* * *

reactant: C=C1C(C#[N:1])=C([NH2:2])CCN1C
product: C=C1C(=C=[NH:1])C(=[NH:2])CCN1C
bonds: broken N2–H3; formed N1–H3
reaction energy: 134 ± 3 kJ/mol
barrier: 224 ± 3 kJ/mol

reactant: CN1C(=[CH2:1])C(C#N)=C(N)C[CH2:2]1
product: C[N+]1=[CH:2]CC(N)=C(C#N)[C-]1[CH3:1]
bonds: broken C2–H3; formed C1–H3
reaction energy: 103 ± 3 kJ/mol
barrier: 354 ± 3 kJ/mol

* * *

reactant: C[C@H]1/C(=[CH:4]/Cl)[C:3](=O)[C@@H:2]1[CH3:1]
product: CC(C(=[C:3]=O)[CH2:4]Cl)[CH:2]=[CH2:1]
bonds: broken C1–H5, C2–C3; formed C4–H5
reaction energy: 12 ± 3 kJ/mol
barrier: 238 ± 3 kJ/mol

* * *

reactant: C/N=C1\N=N[C:1]2(C)C[N:2]12
product: C/N=C1\N=[N+]=[C:1](C)C[N-:2]1
bonds: broken C1–N2
reaction energy: 151 ± 9 kJ/mol
barrier: 154 ± 9 kJ/mol

reactant: C/N=C1\N=N[C:1]2(C)N1[CH2:2]2
product: C/N=C1\N=N[C-:1](C)[N+]1=[CH2:2]
bonds: broken C1–C2
reaction energy: 11 ± 9 kJ/mol
barrier: 171 ± 9 kJ/mol

reactant: C/[N:1]=C1\N=N[C:2]2(C)C[N:3]12
product: C[N:1]1C2=NN=[C:2](C)C[N:3]21
bonds: broken C2–N3; formed N1–N3
reaction energy: 159 ± 3 kJ/mol
barrier: 197 ± 3 kJ/mol

reactant: C/N=C1\[N:1]=N[C:2]2(C)[CH2:3][N:4]12
product: C/N=c1\[nH:1]n[c:2](C)[cH:3][n:4]1
bonds: broken C2–N4, C3–H5; formed N1–H5
reaction energy: -118 ± 3 kJ/mol
barrier: 242 ± 9 kJ/mol